Lowest calculated barriers found (gas phase, no zero-point energy; reactants and products apart; closed-shell steps only; machine-learned potential)

Start: C=CC(=N)CO.CC1OC=NO1
1. C[C@@H]1O[C@H](N=O)C[C@H]1C(=N)CO; Ea = 300 ± 4 kJ/mol; ΔE = -32 ± 4 kJ/mol

---

Start: O=C(Cl)COC(F)(F)F.c1ccoc1
1. O=C(COC(F)(F)F)[C@@H]1C=CO[C@@H]1Cl; Ea = 151 ± 4 kJ/mol; ΔE = -15 ± 4 kJ/mol
2. FC(F)(F)O/C=C(\Cl)OC1CC=CO1; Ea = 196 ± 4 kJ/mol; ΔE = 64 ± 4 kJ/mol
3. O=C(Cl)[C@@H](OC(F)(F)F)[C@H]1C=CCO1; Ea = 217 ± 4 kJ/mol; ΔE = -22 ± 4 kJ/mol

---

Start: C=C=C(C(=C)F)C(C)Br
1. C=C1CC(F)=C1C(C)Br; Ea = 149 ± 3 kJ/mol; ΔE = -23 ± 3 kJ/mol
2. Br.C#C/C(=C\C)C(=C)F; Ea = 189 ± 3 kJ/mol; ΔE = 73 ± 3 kJ/mol
3. Br.C=C=C(C=C)C(=C)F; Ea = 204 ± 3 kJ/mol; ΔE = 94 ± 3 kJ/mol
4. C#C/C(=C(\C)F)C(C)Br; Ea = 213 ± 3 kJ/mol; ΔE = -11 ± 3 kJ/mol
5. C=C[C@@]1(C(=C)F)C[C@H]1Br; Ea = 257 ± 9 kJ/mol; ΔE = 4 ± 3 kJ/mol
6. C=C1/C(=C(/C)F)C1(C)Br; Ea = 301 ± 9 kJ/mol; ΔE = 51 ± 3 kJ/mol
7. C=C=C=C(C)F.C=CBr; Ea = 307 ± 3 kJ/mol; ΔE = 160 ± 3 kJ/mol
8. C#CC(=C=C)C(C)Br.F; Ea = 333 ± 3 kJ/mol; ΔE = 116 ± 3 kJ/mol

---

Start: CPCOC(C)CCl
1. C=PC.CC(O)CCl; Ea = 236 ± 2 kJ/mol; ΔE = 48 ± 2 kJ/mol
2. C=C(C)OCPC.Cl; Ea = 269 ± 2 kJ/mol; ΔE = 68 ± 2 kJ/mol
3. C=[PH](C)OC(C)CCl; Ea = 294 ± 9 kJ/mol; ΔE = -2 ± 2 kJ/mol
4. C=CCCl.CPCO; Ea = 299 ± 2 kJ/mol; ΔE = 80 ± 2 kJ/mol
5. C/C=C\Cl.CPCO; Ea = 300 ± 2 kJ/mol; ΔE = 70 ± 2 kJ/mol

---

Start: CNCC(C)(C)F
1. CNC=C(C)C.F; Ea = 248 ± 2 kJ/mol; ΔE = 61 ± 2 kJ/mol
2. CC1(C)CNC1.F; Ea = 372 ± 2 kJ/mol; ΔE = 87 ± 2 kJ/mol
3. C=NC.CC(C)F; Ea = 460 ± 2 kJ/mol; ΔE = 94 ± 2 kJ/mol

---

Start: O=C(Cl)CC(F)F.[N-]=[N+]=N
1. FC(F)CC1(Cl)NN=NO1; Ea = 110 ± 3 kJ/mol; ΔE = 37 ± 3 kJ/mol
2. [N-]=[N+]=NC(O)(Cl)CC(F)F; Ea = 131 ± 3 kJ/mol; ΔE = -14 ± 3 kJ/mol
3. O=C(CC(F)F)N/N=N\Cl; Ea = 133 ± 3 kJ/mol; ΔE = 20 ± 3 kJ/mol
4. FC(F)CC1(Cl)N=NNO1; Ea = 174 ± 3 kJ/mol; ΔE = 112 ± 3 kJ/mol